Computed reactions, easiest found (electronic energies, gas phase; relative to separate molecules; products apart, ions in contact; closed-shell steps only; machine-learned potential)

{"reactant": "C=C(OCCl)C(C)(C)O", "reactions_kcal_mol": [{"product": "CC1(C)OC1(C)OCCl", "barrier": 65, "reaction_energy": 6, "error": 1}, {"product": "CC(C)=C(CO)OCCl", "barrier": 74, "reaction_energy": 7, "error": 1, "type": "[1,3] shift of a group"}, {"product": "C.C=C(OCCl)C(C)=O", "barrier": 87, "reaction_energy": 10, "error": 1, "type": "loss of methane"}, {"product": "C=COCCl.CC(C)=O", "barrier": 92, "reaction_energy": 14, "error": 1, "type": "loss of acetone"}, {"product": "C=CC(C)(C)O.O=CCl", "barrier": 97, "reaction_energy": 6, "error": 1}]}
{"reactant": "C1CC2ON2O1.CB1CNC1", "reactions_kcal_mol": [{"product": "C[B-]1([O+]2CCC(=O)N2)CNC1", "barrier": 22, "reaction_energy": -60, "error": 2}, {"product": "C[B-]1([N+](=O)C2CCO2)CNC1", "barrier": 60, "reaction_energy": -29, "error": 1}]}
{"reactant": "CCS/N=C/Br.CS/C(C)=N/O", "reactions_kcal_mol": [{"product": "CC/[S+]=N/CBr.CS/C(C)=N/[O-]", "barrier": 45, "reaction_energy": 42, "error": 2, "type": "hydrogen transfer between molecules"}]}
{"reactant": "CC(C)C1(S)CCS1", "reactions_kcal_mol": [{"product": "CC(C)C(=S)CCS", "barrier": 38, "reaction_energy": -1, "error": 1}, {"product": "CC(C)C(=[SH+])CC[S-]", "barrier": 48, "reaction_energy": 37, "error": 2, "type": "ring opening"}, {"product": "C=C(S)C(C)C.C=S", "barrier": 50, "reaction_energy": 31, "error": 2, "type": "retro-[2+2] cycloaddition"}, {"product": "CCSC(=S)C(C)C", "barrier": 73, "reaction_energy": -10, "error": 1}, {"product": "C[C@H]1SCC[C@@]1(C)S", "barrier": 80, "reaction_energy": -15, "error": 1}, {"product": "[CH2-]/[S+]=C(\\CS)C(C)C", "barrier": 82, "reaction_energy": 37, "error": 2}]}